Lowest calculated barriers found (gas phase, electronic energies; reactants and products apart; closed-shell steps only; machine-learned potential)

Reactant: BrC1=C2SC12.S=C1C=CO1
Product: S=C1O[C@@H]2[C@H]1[C@@]21SC=C1Br
Barrier: -0.12 ± 0.03 eV
Reaction energy: -3.30 ± 0.03 eV

Reactant: CC1=C2SNC2=CO1
Product: CC1=C([S-])C(=N)C=[O+]1
Barrier: 0.99 ± 0.09 eV
Reaction energy: -0.30 ± 0.09 eV

Reactant: CC1=C2SNC2=CO1
Product: C=C1OCC23N[S+]2[C-]13
Barrier: 3.53 ± 0.03 eV
Reaction energy: 0.38 ± 0.02 eV

Reactant: C[C@@H](Br)[C@H](N)Br
Product: Br.CC(Br)C=N
Barrier: 1.02 ± 0.02 eV
Reaction energy: 0.88 ± 0.02 eV

Reactant: C[C@@H](Br)[C@H](N)Br
Product: Br.C/C(Br)=C/N
Barrier: 1.27 ± 0.02 eV
Reaction energy: 0.84 ± 0.02 eV

Reactant: C[C@@H](Br)[C@H](N)Br
Product: Br.C=CC(N)Br
Barrier: 2.43 ± 0.02 eV
Reaction energy: 0.99 ± 0.02 eV

Reactant: C[C@@H](Br)[C@H](N)Br
Product: CC(N)C(Br)Br
Barrier: 3.04 ± 0.02 eV
Reaction energy: 0.28 ± 0.02 eV

Reactant: C[C@@H](Br)[C@H](N)Br
Product: NC(Br)CCBr
Barrier: 3.11 ± 0.02 eV
Reaction energy: 0.01 ± 0.02 eV

Reactant: O[C@@H]1SC2=C1OC[C@H](F)C2
Product: O/C=C1\OCC(F)CC1=S
Barrier: 0.69 ± 0.03 eV
Reaction energy: -0.42 ± 0.03 eV

Reactant: O[C@@H]1SC2=C1OC[C@H](F)C2
Product: O=C[C@@H]1OC[C@H](F)CC1=S
Barrier: 2.42 ± 0.03 eV
Reaction energy: -0.26 ± 0.03 eV

Reactant: O[C@@H]1SC2=C1OC[C@H](F)C2
Product: F.OC1SC2=C1OC=CC2
Barrier: 2.91 ± 0.03 eV
Reaction energy: 0.41 ± 0.03 eV

Reactant: CCCC(C)(C)/C(O)=C(/C)O
Product: CC(=O)C(O)=C(C)C.CCC
Barrier: 2.70 ± 0.02 eV
Reaction energy: 0.01 ± 0.02 eV

Reactant: CCCC(C)(C)/C(O)=C(/C)O
Product: C.CCC/C(C)=C(\O)C(C)=O
Barrier: 2.72 ± 0.02 eV
Reaction energy: -0.09 ± 0.02 eV

Reactant: CCCC(C)(C)/C(O)=C(/C)O
Product: CC(O)=C=O.CCCC(C)C
Barrier: 3.97 ± 0.02 eV
Reaction energy: 1.07 ± 0.02 eV

Reactant: C/C=C/C(=S)C(C)O
Product: C=C/C=C(\S)C(C)O
Barrier: 2.40 ± 0.03 eV
Reaction energy: 0.19 ± 0.02 eV

Reactant: C/C=C/C(=S)C(C)O
Product: C/C=C/C(S)=C(/C)O
Barrier: 2.47 ± 0.03 eV
Reaction energy: 0.03 ± 0.02 eV

Reactant: C/C=C/C(=S)C(C)O
Product: CC=O.CCC=C=S
Barrier: 2.63 ± 0.03 eV
Reaction energy: 1.05 ± 0.02 eV

Reactant: C/C=C/C(=S)C(C)O
Product: CC=C=C(S)C(C)O
Barrier: 2.86 ± 0.03 eV
Reaction energy: 0.88 ± 0.02 eV

Reactant: C/C=C/C(=S)C(C)O
Product: C=CC(=S)/C=C/C.O
Barrier: 3.09 ± 0.02 eV
Reaction energy: 0.67 ± 0.02 eV

Reactant: C/C=C/C(=S)C(C)O
Product: CC[C@@H]1O[C@@H](C)C1=S
Barrier: 3.34 ± 0.02 eV
Reaction energy: 0.53 ± 0.02 eV

Reactant: C/C=C/C(=S)C(C)O
Product: C.C/C=C/C(=S)C=O
Barrier: 4.26 ± 0.02 eV
Reaction energy: 0.62 ± 0.02 eV

Reactant: CN1N=C(O)C1CN
Product: C/N=N/C(O)=C/CN
Barrier: 1.48 ± 0.02 eV
Reaction energy: -0.34 ± 0.02 eV

Reactant: CN1N=C(O)C1CN
Product: C=NC(CN)C(=N)O
Barrier: 1.80 ± 0.09 eV
Reaction energy: -1.42 ± 0.02 eV

Reactant: CN1N=C(O)C1CN
Product: CN1NC(=O)C1CN
Barrier: 2.38 ± 0.03 eV
Reaction energy: -0.51 ± 0.02 eV

Reactant: CN1N=C(O)C1CN
Product: C[N+]1=NC(O)[C-]1CN
Barrier: 2.53 ± 0.03 eV
Reaction energy: 1.45 ± 0.02 eV

Reactant: CN1N=C(O)C1CN
Product: C=N.CN1C=C(O)N1
Barrier: 2.55 ± 0.02 eV
Reaction energy: 1.84 ± 0.02 eV

Reactant: CN1N=C(O)C1CN
Product: CN1N[C@@]2(O)NC[C@@H]12
Barrier: 3.04 ± 0.03 eV
Reaction energy: 0.70 ± 0.02 eV

Reactant: OCC1=CSCN1
Product: C=[NH+]/C(=C\[S-])CO
Barrier: 1.67 ± 0.02 eV
Reaction energy: 0.75 ± 0.02 eV

Reactant: OCC1=CSCN1
Product: C1NC2(CO2)CS1
Barrier: 2.23 ± 0.02 eV
Reaction energy: 0.47 ± 0.02 eV

Reactant: OCC1=CSCN1
Product: OCC1(C=S)CN1
Barrier: 2.52 ± 0.02 eV
Reaction energy: 0.82 ± 0.02 eV

Reactant: OCC1=CSCN1
Product: C=NC(C=S)CO
Barrier: 3.15 ± 0.02 eV
Reaction energy: 0.72 ± 0.02 eV

Reactant: C=C(C)CC(C)(C=O)SCN
Product: C=C(C)CC(C)(S)C=O.C=N
Barrier: 1.76 ± 0.04 eV
Reaction energy: 0.98 ± 0.03 eV

Reactant: C=C(C)CC(C)(C=O)SCN
Product: C=C1COCC(C)(SCN)C1
Barrier: 2.76 ± 0.03 eV
Reaction energy: 0.11 ± 0.03 eV

Reactant: C=C(C)CC(C)(C=O)SCN
Product: C=C(C)CC(C)SCNC=O
Barrier: 3.15 ± 0.03 eV
Reaction energy: -0.55 ± 0.03 eV

Reactant: C=C(C)CC(C)(C=O)SCN
Product: C=C(C)CC(C)=S.NCC=O
Barrier: 3.23 ± 0.10 eV
Reaction energy: 0.81 ± 0.03 eV

Reactant: C=C(C)CC(C)(C=O)SCN
Product: CC1(C)C[C@@](C)(C=O)S[C@@H]1N
Barrier: 3.48 ± 0.04 eV
Reaction energy: -1.00 ± 0.03 eV

Reactant: C=C(C)CC(C)(C=O)SCN
Product: C=C(C)/C=C(\C)SCN.C=O
Barrier: 3.53 ± 0.04 eV
Reaction energy: 1.31 ± 0.03 eV

Reactant: CC1(O)CCC1=C=S
Product: CC(=O)CCC#CS
Barrier: 1.08 ± 0.02 eV
Reaction energy: -0.16 ± 0.02 eV

Reactant: CC1(O)CCC1=C=S
Product: C=C(O)CCC#CS
Barrier: 1.48 ± 0.02 eV
Reaction energy: 0.35 ± 0.02 eV

Reactant: CC1(O)CCC1=C=S
Product: CC(=O)CCC=C=S
Barrier: 1.93 ± 0.02 eV
Reaction energy: -0.70 ± 0.02 eV

Reactant: CC1(O)CCC1=C=S
Product: C=C(O)CCC=C=S
Barrier: 2.00 ± 0.09 eV
Reaction energy: -0.19 ± 0.02 eV

Reactant: CC1(O)CCC1=C=S
Product: C=C(C)O.C=C=C=S
Barrier: 2.06 ± 0.09 eV
Reaction energy: 1.28 ± 0.03 eV

Reactant: CC1(O)CCC1=C=S
Product: C=C1CCC1=C=S.O
Barrier: 3.01 ± 0.02 eV
Reaction energy: 0.69 ± 0.02 eV

Reactant: CC1(O)CCC1=C=S
Product: CC1=CCC1=C=S.O
Barrier: 3.07 ± 0.02 eV
Reaction energy: 0.73 ± 0.02 eV

Reactant: CC1(O)CCC1=C=S
Product: C=C.CC(O)=C=C=S
Barrier: 3.23 ± 0.09 eV
Reaction energy: 0.94 ± 0.03 eV

Reactant: CC1=C[C@@H]2O[C@]12S
Product: CC1=CC(O)C1=S
Barrier: 0.51 ± 0.02 eV
Reaction energy: -1.64 ± 0.02 eV

Reactant: CC1=C[C@@H]2O[C@]12S
Product: CC1=CC1C(=O)S
Barrier: 0.69 ± 0.02 eV
Reaction energy: -1.30 ± 0.02 eV

Reactant: CC1=C[C@@H]2O[C@]12S
Product: Cc1ccoc1S
Barrier: 1.31 ± 0.09 eV
Reaction energy: -2.77 ± 0.02 eV

Reactant: C=C1OCN1/C(C)=C(/C)ON
Product: C=C([O-])[N+](=C)/C(C)=C(/C)ON
Barrier: 1.47 ± 0.03 eV
Reaction energy: 0.13 ± 0.03 eV